Isomers by computed energy, kcal/mol (electronic energies, gas phase; best shapes found; machine-learned potential, ±0.3 kcal/mol)

| isomer | energy |
|---|---|
| CCC(C)CC(O)=[OH+] | 0.0 |
| C/[O+]=C(/C)OC(C)C | 2.9 |
| C/[O+]=C(\O)CC(C)C | 3.4 |
| C[O+]1C(O)CC1(C)C | 24.7 |

---

| isomer | energy |
|---|---|
| C[C@@H]1CCO[C@H](C)N1 | 0.0 |
| C/C=N/C(C)CCO | 9.9 |
| C/C=N/C(C)OCC | 15.4 |